Loss of formaldehyde, calculated barrier and reaction energy (gas phase, electronic energies; products apart, ions in contact; closed-shell steps only)

barrier, reaction energy in kJ/mol
- COC(C#N)(N=N)C(=O)CN → C=O.N#C/C(=N\N)C(=O)CN: 201 ± 3, -32 ± 3
- C/C=C(/C=N)N(C)OC → C=O.CC/C(C=N)=N/C: 118 ± 3, -95 ± 3
- COCO/C(CS(C)=O)=[S+]\C → C=O.CO/C(CS(C)=O)=[S+]\C: 302 ± 3, 54 ± 3
- C=C1C[C@@H](N)[C@@]1(S)OC → C=O.CC1=C(S)C(N)C1: 209 ± 3, 41 ± 3
- CN(CO)C1(C)CC1 → C=O.CNC1(C)CC1: 162 ± 2, 81 ± 2
- O=C=C(CO)C(=O)Cl → C=O.O=C(Cl)C#CO: 251 ± 2, 249 ± 2
- C#CC1(OC)CN=C1N → C#CC1=C(N)NC1.C=O: 232 ± 3, 66 ± 3
- COC(=S)C/C(N)=C/CO → C=O.N/C(=C\CO)CC=S: 347 ± 3, 127 ± 3
- C=C(O)COCO → C=C(O)CO.C=O: 208 ± 1, 72 ± 1
- CC(C)[C@@H](C#N)[C@](C)(O)CO → C=O.CC(C)[C@@H](C#N)[C@H](C)O: 418 ± 3, 90 ± 3